Loss of isocyanic acid, calculated barrier and reaction energy (electronic energies, gas phase; products apart; closed-shell steps only; machine-learned potential, ±0.02 eV)

(barrier, reaction energy; eV)
C=C(C)OC#N>>C#CC.N=C=O  1.93  0.27
C=C(C)OC#N>>C=C=C.N=C=O  2.07  0.33
CCC(SC(N)=O)N(C)OC>>CCC(S)N(C)OC.N=C=O  2.39  0.91
C=C1CC1C(N)=O>>CC1=CC1.N=C=O  2.91  1.28
C=C1CC1C(N)=O>>C=C1CC1.N=C=O  3.51  0.79